Calculated reactions, lowest barriers found (electronic energies, gas phase; products apart, ions in contact; closed-shell steps only; from a machine-learned potential)

{"reactant": "C=CC[C@@H](C)[C@@H](C)OC", "reactions_kcal_mol": [{"product": "C=CC.C=CC(C)OC", "barrier": 62.5, "reaction_energy": 23.4, "error": 0.4, "type": "loss of propene"}, {"product": "C.C=CC/C(C)=C/OC", "barrier": 90.8, "reaction_energy": 18.1, "error": 2.0, "type": "loss of methane"}, {"product": "CO[C@@H]1C[C@H](C)C[C@H]1C", "barrier": 91.1, "reaction_energy": -17.2, "error": 0.5}, {"product": "C[C@@H]1CCCCO[C@@H]1C", "barrier": 101.7, "reaction_energy": -19.1, "error": 0.4}]}

{"reactant": "CSCSCOC(C)=O", "reactions_kcal_mol": [{"product": "C=O.CSCSC(C)=O", "barrier": 53.2, "reaction_energy": 24.4, "error": 0.6, "type": "loss of formaldehyde"}, {"product": "C=S.CSCOC(C)=O", "barrier": 64.5, "reaction_energy": 27.1, "error": 0.7}, {"product": "C=[S+]COC(C)=O.C[S-]", "barrier": 74.0, "reaction_energy": 72.8, "error": 2.1, "type": "dissociation"}, {"product": "CS[C@@H]1SCO[C@]1(C)O", "barrier": 75.7, "reaction_energy": 6.6, "error": 0.7}, {"product": "C=[O+]C(C)=O.CSC[S-]", "barrier": 78.6, "reaction_energy": 71.8, "error": 2.1, "type": "dissociation"}, {"product": "C=C(O)OCSCSC", "barrier": 79.0, "reaction_energy": 28.7, "error": 0.6, "type": "[1,3] hydrogen shift"}, {"product": "CSC(SCO)C(C)=O", "barrier": 83.5, "reaction_energy": 10.0, "error": 0.6}, {"product": "C=C=O.CSCSCO", "barrier": 84.3, "reaction_energy": 38.0, "error": 0.6, "type": "loss of ketene"}]}

{"reactant": "CSCSCS(C)(=O)=O", "reactions_kcal_mol": [{"product": "CSCSC=S(C)(=O)O", "barrier": 61.9, "reaction_energy": 41.4, "error": 0.6, "type": "[1,3] hydrogen shift"}, {"product": "[CH2-][S+](C)SCS(C)(=O)=O", "barrier": 62.6, "reaction_energy": 36.6, "error": 0.6, "type": "[1,2] shift of a group"}, {"product": "C=S(=O)(O)CSCSC", "barrier": 66.2, "reaction_energy": 49.0, "error": 0.6, "type": "[1,3] hydrogen shift"}, {"product": "C=S(C)(=O)O.CSC=S", "barrier": 68.4, "reaction_energy": 59.1, "error": 0.6}, {"product": "CSC1SCS1(C)(=O)O", "barrier": 76.7, "reaction_energy": 56.5, "error": 0.7}, {"product": "CSSCCS(C)(=O)=O", "barrier": 80.8, "reaction_energy": -6.7, "error": 0.7}, {"product": "CCS(=O)(=O)SCSC", "barrier": 98.6, "reaction_energy": 0.9, "error": 0.7}]}

{"reactant": "N#CCSCc1cccs1", "reactions_kcal_mol": [{"product": "C=C=N.S=Cc1cccs1", "barrier": 53.4, "reaction_energy": 40.8, "error": 0.7}, {"product": "C1=CSC[C@@H]2SC=C[C@H]2N=1", "barrier": 67.1, "reaction_energy": 43.6, "error": 0.7}, {"product": "C=C1SC=CC1C#N.C=S", "barrier": 76.0, "reaction_energy": 48.5, "error": 2.1}, {"product": "N#C[C@@H]1SC[C@@H]2SC=C[C@H]12", "barrier": 89.3, "reaction_energy": 3.9, "error": 0.8}, {"product": "N#CCS/C=C1/C=CCS1", "barrier": 99.2, "reaction_energy": 14.8, "error": 0.7, "type": "[1,5] hydrogen shift"}]}

{"reactant": "C[C@@H]1CCS[C@H](N)O1", "reactions_kcal_mol": [{"product": "CC(CCS)OC=N", "barrier": 51.9, "reaction_energy": 8.4, "error": 0.6}, {"product": "CC(O)CCSC=N", "barrier": 59.8, "reaction_energy": 9.0, "error": 0.6}, {"product": "C=CCCSC(N)O", "barrier": 69.4, "reaction_energy": 16.5, "error": 0.6}, {"product": "C/C=C/CSC(N)O", "barrier": 76.3, "reaction_energy": 13.7, "error": 0.6}]}

{"reactant": "O=[N+]([O-])C1C=C1", "reactions_kcal_mol": [{"product": "O=NOC1C=C1", "barrier": 34.5, "reaction_energy": 3.9, "error": 0.5, "type": "[2,3] sigmatropic shift"}, {"product": "[O-][n+]1ccco1", "barrier": 50.1, "reaction_energy": -37.3, "error": 2.1, "type": "[1,3] shift of a group"}]}